Calculated reactions (gas phase, electronic energies; closed-shell steps only; machine-learned potential, ±0.6 kcal/mol)

CNOC(C)C(=O)OC

| product | barrier (kcal/mol) |
|---|---|
| CN.COC(=O)C(C)=O | 56 |
| C=N.COC(=O)C(C)O | 59 |
| CNO/C(C)=C(\O)OC | 84 |